Computed activation energies (gas phase, electronic energies; relative to separate molecules; closed-shell steps only)

product, barrier (kJ/mol)

# CC(F)NC(=S)CCBr
CC(F)/N=C(/S)CCBr	170 ± 3
C/C=N/C(=S)CCBr.F	223 ± 3
CC(F)N/C(S)=C\CBr	238 ± 3
C/C=N\C(=S)CCBr.F	239 ± 3
Br.C=CC(=S)NC(C)F	273 ± 3
C=CF.N=C(S)CCBr	277 ± 3
CC(F)SC(=N)CCBr	293 ± 3
CC(F)N=C=S.CCBr	380 ± 3
C.F/C=N/C(=S)CCBr	431 ± 3

# CC1=C(F)P1O.Cn1[nH]nc(F)os1
C[C@H]1P(O)[C@]1(F)n1nc(F)osn1C	209 ± 4
C=C1P(O)[C@]1(F)[C@]1(F)NNN(C)SO1	251 ± 4
C=C1P(O)[C@]1(F)[C@@]1(F)NNN(C)SO1	271 ± 4
CC1=C(F)P1O/C(F)=N\NN(C)SO	303 ± 4

# CCNC1(CC#N)CO1
CCNC(C=O)CC#N	143 ± 3
CCN/C(=C/C#N)CO	154 ± 3
C=C=NCC(=O)NCC	263 ± 3
CC/N=C(\CC#N)OC	270 ± 3
C=C=N.CC/N=C1\CO1	272 ± 3
CCNC1(C=C=N)CO1	391 ± 3
CCN1C(=N)CC12CO2	393 ± 3
C[C@H]1N[C@]2(CO2)CC1=N	408 ± 3

# C#CC(C)(C)CCl
C#CCC(C)(C)Cl	288 ± 2
CC1(C)C/C1=C\Cl	317 ± 2
CC(C)=C=CCCl	321 ± 9
C=C1C(Cl)C1(C)C	329 ± 9

# O=C=C=C=CCl.OC1=C(O)ON1
O=C=C/C(=C\Cl)C1(O)ONC1=O	20 ± 4
O=C=C=C(CCl)C1(O)ONC1=O	64 ± 4

# C=NC1=C(C)[C@H](Cl)[C@H]1F
C=NC(=C\F)/C(C)=C/Cl	131 ± 3
C=C1/C(=N\C)[C@H](F)[C@H]1Cl	178 ± 3
CC1=CC(F)/C1=N/CCl	219 ± 3
C[C@@]12CN=C1[C@H](F)[C@H]2Cl	235 ± 3

# C=C(COC)C(=O)F
C=C(C)C(=O)F.C=O	186 ± 2
COCC(=C=O)CF	269 ± 2
COC1(C(=O)F)CC1	347 ± 9
O/C(F)=C1\CCOC1	351 ± 3
O=C(F)C1CCOC1	376 ± 2

# N#CN(O)[SiH]1CC1=O
C=[SiH]N(O)C#N.[C-]#[O+]	48 ± 2
N#CN1C(=O)C[SiH]1O	79 ± 9